[1,4] hydrogen shift, calculated (gas phase, electronic energies; closed-shell steps only; machine-learned potential)

(barrier, reaction energy; kcal/mol)
C=C(C)N(S)C(C)=C=O → C=C(C)[N+](=S)/C(C)=C/[O-]: 24 ± 1, -10 ± 1
C=C(S)NO → C/C(S)=[NH+]\[O-]: 31 ± 1, -4 ± 1
SC1=CCS/C1=C\Cl → [S-]C1=CC[S+]=C1CCl: 37 ± 1, +21 ± 2
CC1=C(O)/C(=C\O)NCC1 → CC1=C([O-])C(CO)=[NH+]CC1: 44 ± 1, +13 ± 1
C=C(NN)C(=C)NO → C=C([N-]O)/C(C)=[NH+]/N: 45 ± 1, +21 ± 2
CNC1=NC1NN → C/N=C1\[N-]C1[NH2+]N: 53 ± 1, +35 ± 1
NCC(CO)N=C=C=CCS → NC/C(CO)=N\[C]/C=C\CS: 54 ± 1, +6 ± 1
CO/C(Cl)=C(/Br)N(C)S → COC(Cl)/C(Br)=[N+](\C)[S-]: 55 ± 1, 0 ± 1
CN=C=C=C(C)C(O)CBr → C=N[C]/C=C(\C)C(O)CBr: 55 ± 1, +6 ± 1
C=CSNSC(C)O → CC=S=NSC(C)O: 65 ± 1, +13 ± 1